Easiest reactions found, calculated (gas phase, electronic energies; reactants and products apart; closed-shell steps only; from a machine-learned potential)

C=C=C=CC(C)(C)P

| product | reaction energy (kcal/mol) | barrier (kcal/mol) |
|---|---|---|
| CC#CC1PC1(C)C | -15.4 ± 0.6 | 44.5 ± 0.6 |
| C#CC=C.C=C(C)P | +18.0 ± 0.6 | 55.7 ± 0.6 |

---

C=C1CC1PC.N=C/C(O)=C\F

| product | reaction energy (kcal/mol) | barrier (kcal/mol) |
|---|---|---|
| CP[C@@H]1C[C@@]1(C)[C@@H](F)C(=O)C=N | -47.8 ± 0.8 | 18.6 ± 0.8 |
| CP[C@@H]1C[C@@]1(C)[C@H](F)C(=O)C=N | -47.4 ± 0.8 | 19.1 ± 0.8 |
| CP[C@@H]1C[C@@]1(C)O/C(C=N)=C/F | -27.1 ± 0.8 | 42.9 ± 0.8 |

---

C[C@@H]1[C@H](Cl)C[C@@]1(C)O

| product | reaction energy (kcal/mol) | barrier (kcal/mol) |
|---|---|---|
| C[C@@H]1C=C[C@@]1(C)O.Cl | +24.4 ± 0.6 | 59.6 ± 0.6 |
| CC1=C[C@@H](Cl)[C@H]1C.O | +17.1 ± 0.6 | 72.3 ± 0.6 |
| CC(=O)[C@H](C)[C@@H](C)Cl | -16.4 ± 0.6 | 75.4 ± 0.6 |
| C.C[C@H]1C(=O)C[C@H]1Cl | +9.9 ± 0.6 | 91.6 ± 0.6 |

---

C=C/C=C(\N)CCl

| product | reaction energy (kcal/mol) | barrier (kcal/mol) |
|---|---|---|
| C/C=C\C(=N)CCl | +1.9 ± 0.5 | 32.3 ± 0.5 |

---

C/C=C\C1(ON)CCCO1

| product | reaction energy (kcal/mol) | barrier (kcal/mol) |
|---|---|---|
| CC/C=C(\CCC=O)ON | +4.5 ± 0.7 | 57.2 ± 0.7 |

---

CC(C#CO)C1=CC1

| product | reaction energy (kcal/mol) | barrier (kcal/mol) |
|---|---|---|
| CC1C(=C=O)C12CC2 | -34.3 ± 0.3 | 32.2 ± 0.4 |
| C=C/C=C(/C)C#CO | -40.1 ± 0.3 | 60.8 ± 0.3 |
| CC(C=C=O)C1=CC1 | -31.1 ± 0.3 | 61.2 ± 0.3 |
| C/C(=C/[C]O)C1=CC1 | +16.0 ± 0.3 | 64.4 ± 0.4 |

---

C=C1CC=NC(C)(N)N1

| product | reaction energy (kcal/mol) | barrier (kcal/mol) |
|---|---|---|
| CC(=N)C/C=N\C(C)=N | +7.2 ± 0.6 | 44.0 ± 0.6 |
| C=C1CC=NC(C)([NH3+])[N-]1 | +42.9 ± 0.6 | 48.3 ± 0.6 |
| C/C(N)=N/C1CC(=N)C1 | +10.7 ± 0.6 | 55.3 ± 0.7 |
| C=C(N)/N=C\CC(C)=N | +14.2 ± 0.6 | 58.3 ± 0.6 |
| C=C(CC=N)NC(C)=N | +5.8 ± 0.7 | 59.1 ± 0.6 |
| C=C(N)C/C=N\C(C)=N | +9.9 ± 0.6 | 61.6 ± 0.6 |
| CC1=NC(C)(N)N=CC1 | -5.2 ± 0.6 | 62.4 ± 0.6 |

---

C[BH2-]C1CC1=[N+](C)C

| product | reaction energy (kcal/mol) | barrier (kcal/mol) |
|---|---|---|
| CB[C@@H]1C[C@H]1N(C)C | -37.0 ± 0.6 | 3.0 ± 0.6 |
| C=C(CBC)N(C)C | -42.5 ± 0.6 | 10.1 ± 0.6 |
| B[C@@]1(N(C)C)C[C@H]1C | -24.4 ± 0.6 | 31.3 ± 0.6 |
| C.CBC1C/C1=N\C | -17.3 ± 0.6 | 67.5 ± 0.6 |
| BC.C/N=C1\CC1C | +1.5 ± 0.6 | 88.2 ± 0.6 |